Isomers by computed energy, kJ/mol (gas phase, electronic energies; best shapes found; machine-learned potential)

O=COCCCCl  0
O[C@H]1C[C@H](Cl)CO1  22 ± 2
O=CC(CO)CCl  53 ± 2
O[C@@H]1OC[C@H]1CCl  101 ± 2

C[Si](O)(Cl)C1=NCCO1  0
[C-]#[N+]CCO[SiH](O)CCl  157 ± 3
O[SiH](CCl)C1=NCCO1  193 ± 3
C/C=N\C(=O)[SiH](O)CCl  210 ± 3
[O-][SiH](C#[N+]CCO)CCl  323 ± 3
O/[Si](CCl)=C1/NCCO1  330 ± 3
OCCN=C=[Si](O)CCl  379 ± 3

CNC(CN)N=O  0
CNC1CNN1O  85 ± 2
CNC(C=[NH2+])N[O-]  115 ± 9

C/N=C/C1(C)CC1  0
C/N=C/[C@H]1C[C@@H]1C  0
CN[C@@H]1[C@H]2C[C@]21C  106 ± 2